Calculated relative energies of isomers, kJ/mol (gas phase, no zero-point energy; best shapes found; ±3 kJ/mol)

CN1C=CCN(C)C1=O < C/N=C/C(C)CN=C=O < CN1C=CC=[N+](C)C1[O-] ≈ C#CCN(C)C(=O)NC
0, 43, 146, 146